Computed reactions, easiest found (gas phase, no zero-point energy; reactants and products apart; machine-learned potential)

{"reactant": "C/N=N\\COCOC", "reactions_kcal_mol": [{"product": "C=NNC.COC=O", "barrier": 46.9, "reaction_energy": -19.5, "error": 0.6}, {"product": "CCOCOC.N#N", "barrier": 48.8, "reaction_energy": -65.9, "error": 2.1, "type": "loss of nitrogen"}, {"product": "C=NN=C.COCO", "barrier": 61.2, "reaction_energy": 0.9, "error": 0.6}]}
{"reactant": "CC1(F)N=C1F.CSN(C)C=O", "reactions_kcal_mol": [{"product": "CSN(C)[C@H](F)O[C@]1(F)N=C1C", "barrier": 21.0, "reaction_energy": -7.4, "error": 0.9}, {"product": "CN(C=O)SCC(C)(F)C(=N)F", "barrier": 63.4, "reaction_energy": -48.5, "error": 0.9}]}
{"reactant": "C[C@](O)(S)[C@H]1C[C@@H]1O", "reactions_kcal_mol": [{"product": "CC(=S)[C@H]1C[C@@H]1O.O", "barrier": 36.7, "reaction_energy": 6.6, "error": 0.6, "type": "loss of water"}, {"product": "CC(O)(S)CCC=O", "barrier": 73.8, "reaction_energy": -19.1, "error": 0.6}]}
{"reactant": "CC1=NC2=NC2CC1=O", "reactions_kcal_mol": [{"product": "C=CN=C=NC(C)=C=O", "barrier": 39.4, "reaction_energy": -3.5, "error": 0.7}, {"product": "CC1=NC(=N)C=CC1=O", "barrier": 47.4, "reaction_energy": -46.9, "error": 0.6}, {"product": "CC1N=C=NC=CC1=O", "barrier": 57.3, "reaction_energy": -16.0, "error": 0.7}, {"product": "CC1N=C2N=C2CC1=O", "barrier": 81.8, "reaction_energy": 27.4, "error": 0.8, "type": "[1,5] hydrogen shift"}]}
{"reactant": "NC(S)CCF.OC(=C=S)CF", "reactions_kcal_mol": [{"product": "O/C(CF)=C(\\[S-])[NH2+]C(S)CCF", "barrier": 3.1, "reaction_energy": -22.9, "error": 0.8, "type": "addition"}, {"product": "F.NC(S)CCC(=S)C(=O)CF", "barrier": 54.9, "reaction_energy": -31.9, "error": 0.9}]}
{"reactant": "C#CN(CCO)SC", "reactions_kcal_mol": [{"product": "C=C=NCCO.C=S", "barrier": 32.6, "reaction_energy": 0.4, "error": 0.6}, {"product": "C=C=NSC.C=CO", "barrier": 49.5, "reaction_energy": -0.9, "error": 0.6}, {"product": "CSN1[C]COCC1", "barrier": 53.4, "reaction_energy": 1.8, "error": 0.6}, {"product": "C=C1OCCN1SC", "barrier": 54.5, "reaction_energy": -36.1, "error": 0.6}, {"product": "C#CNCCO.C=S", "barrier": 58.5, "reaction_energy": 15.8, "error": 0.6}]}